Isomers by computed energy, eV (electronic energies, gas phase; best shapes found)

| isomer | energy |
|---|---|
| CSC(Cl)N(N)C(S)S | 0.00 |
| CSC(Cl)[NH+](N)C([S-])S | 0.81 ± 0.03 |
| CSC(Cl)N([NH3+])[C-](S)S | 2.42 ± 0.03 |

| isomer | energy |
|---|---|
| CC/C=C(/C)C(=O)O | 0.00 |
| C/C=C/CCC(=O)O | 0.03 ± 0.01 |
| CC1=CCCC1(O)O | 0.33 ± 0.01 |

| isomer | energy |
|---|---|
| Brc1noc2c1SCO2 | 0.00 |
| O=NC(Br)=C=C1OCS1 | 2.60 ± 0.03 |
| Br/C1=N/OSCOC#C1 | 2.99 ± 0.03 |
| O=NC(Br)=C=C=[O+]C[S-] | 4.03 ± 0.09 |

| isomer | energy |
|---|---|
| Cc1nccnc1CCl | 0.00 |
| C=C1N=CC(Cl)N=C1C | 1.02 ± 0.03 |
| CC1=NCC=N/C1=C\Cl | 1.06 ± 0.03 |
| C=C1N=CCN=C1CCl | 1.14 ± 0.03 |
| Cc1nc[c-][nH+]c1CCl | 2.03 ± 0.03 |